Easiest reactions found, calculated (gas phase, no zero-point energy; reactants and products apart; from a machine-learned potential)

C=CC#C[C@@H](C)C[C@]1(N)CO1

| product | barrier (kcal/mol) | reaction energy (kcal/mol) |
|---|---|---|
| C=CC#CC(C)CC(=N)CO | 32.3 ± 0.8 | -13.4 ± 0.8 |
| C=CC#CC(C)CC(=N)OC | 63.7 ± 2.2 | -15.3 ± 0.8 |
| CC=C=C1[C@@H](C)[C@@H]1[C@]1(N)CO1 | 78.2 ± 0.8 | 16.9 ± 0.8 |

* * *

OC1[SiH2]CN1C(F)=S

| product | barrier (kcal/mol) | reaction energy (kcal/mol) |
|---|---|---|
| O=C[SiH2]C/N=C(\F)S | 27.9 ± 0.6 | 8.8 ± 0.6 |
| OC(F)[SiH2]CN=C=S | 65.1 ± 0.6 | -6.9 ± 0.6 |
| OC1[SiH-]C[NH+]1C(F)=S | 72.5 ± 0.6 | 54.4 ± 0.6 |

* * *

CC1=C(NO)N(Cl)O1.OOC#CS

| product | barrier (kcal/mol) | reaction energy (kcal/mol) |
|---|---|---|
| CC1(/C(=C/S)OO)ON(Cl)/C1=N\O | 22.1 ± 0.9 | -64.6 ± 0.9 |

* * *

C=C=CCC(C)(O)O

| product | barrier (kcal/mol) | reaction energy (kcal/mol) |
|---|---|---|
| C=CC=C.CC(=O)O | 42.7 ± 0.3 | -12.8 ± 0.3 |
| C=C=CCC(C)=O.O | 46.9 ± 0.3 | 10.3 ± 0.3 |
| CC1=CCC(C)(O)O1 | 59.3 ± 0.3 | -26.3 ± 0.3 |
| C=C1CCC(C)(O)O1 | 66.7 ± 0.3 | -25.4 ± 0.3 |
| C=C=CCC(=C)O.O | 71.1 ± 0.3 | 21.5 ± 0.3 |
| C=C=CC.CC(=O)O | 80.1 ± 0.3 | 0.0 ± 0.3 |
| C.C=C=CCC(=O)O | 81.5 ± 0.3 | -0.7 ± 0.3 |

* * *

N=C=C=C=NO.S=C1C[C@@H]2O[C@H]12

| product | barrier (kcal/mol) | reaction energy (kcal/mol) |
|---|---|---|
| N#CC(=C=NO)[C@]1(S)C[C@@H]2O[C@@H]21 | 7.5 ± 0.9 | -51.5 ± 0.8 |
| O/N=C1/C#CNS[C@]12C[C@@H]1O[C@@H]12 | 35.4 ± 0.9 | 2.2 ± 0.8 |

* * *

CN(CO)CO

| product | barrier (kcal/mol) | reaction energy (kcal/mol) |
|---|---|---|
| C=O.CNCO | 40.5 ± 0.5 | 19.0 ± 0.4 |
| C/N=C\O.C=O.[H][H] | 74.8 ± 0.4 | 41.4 ± 0.4 |
| C=NCO.CO | 85.5 ± 0.4 | 22.8 ± 0.4 |
| CCN(O)CO | 109.8 ± 0.5 | 25.2 ± 0.4 |

* * *

NCC(S)=C=C(O)F

| product | barrier (kcal/mol) | reaction energy (kcal/mol) |
|---|---|---|
| NCC(=S)/C=C(\O)F | 36.7 ± 0.6 | -35.1 ± 0.6 |
| NCC(=S)/C=C(/O)F | 38.7 ± 0.6 | -22.1 ± 0.6 |
| F.NCC(S)=C=C=O | 42.4 ± 0.6 | -1.5 ± 0.6 |
| NCC(=S)C#CF.O | 52.7 ± 0.6 | 30.0 ± 0.6 |
| C=N.OC(F)C#CS | 54.6 ± 0.6 | 23.7 ± 0.6 |

* * *

C/N=C/CC(C)(S)S

| product | barrier (kcal/mol) | reaction energy (kcal/mol) |
|---|---|---|
| C/N=C/CC(C)=S.S | 40.4 ± 0.6 | 15.1 ± 0.6 |
| C=C(S)C/C=N/C.S | 61.1 ± 0.6 | 18.5 ± 0.6 |
| C/N=C/C=C(\C)S.S | 61.7 ± 0.6 | 14.8 ± 0.6 |
| CN/C=C/C(C)(S)S | 64.7 ± 0.6 | 3.8 ± 0.6 |
| CN1CCC(C)(S)S1 | 79.4 ± 0.6 | -0.9 ± 0.6 |